Easiest computed reactions found for CC(=O)NCCO, by partner (gas phase, no zero-point energy; reactants and products apart; closed-shell steps only)

barrier and reaction energy in kJ/mol
hydroxylamine → CC(O)(NCCO)ON   152 ± 3   22 ± 3
hydrogen chloride → CC(O)(Cl)NCCO   62 ± 2   24 ± 2
vinyl alcohol → CC(O)(CC=O)NCCO   106 ± 3   -12 ± 3
ozone → O=C(COOO)NCCO   131 ± 9   -169 ± 3
hydrogen cyanide → C/C(=N/CCO)OC=N   210 ± 3   40 ± 3
methanethiol → CSC(C)=O.NCCO   147 ± 3   28 ± 3
hydrazine → CC(O)(NN)NCCO   168 ± 3   23 ± 3